Calculated barriers (gas phase, electronic energies; machine-learned potential, ±0.7 kcal/mol)

reaction, barrier (kcal/mol)
CO/C(=C/S)N=C=O>>CO/C(C=S)=N/C=O,35.3
CO/C(=C/S)N=C=O>>COC1=NC(=O)SC1,39.4
CO/C(=C/S)N=C=O>>COc1csc(O)n1,54.4
CO/C(=C/S)N=C=O>>COC1(C=S)N=C1O,66.8
CO/C(=C/S)N=C=O>>C=O.O=CN=C=CS,68.1
CC1=C(/C(O)=C\N)COC1>>C=C1COC/C1=C(\O)CN,40.7
CC1=C(/C(O)=C\N)COC1>>CC1COC/C1=C(\O)C=N,43.0
CC1=C(/C(O)=C\N)COC1>>C=C(C)C(C=O)/C(O)=C\N,64.5
CC1=C(/C(O)=C\N)COC1>>COCC(C)=C=C(O)C=N,81.7